Reactions found by calculation (gas phase, no zero-point energy; products apart; closed-shell steps only; machine-learned potential)

FC(F)(F)O[C@@H:2]([CH2:1][C@H]1CO1)[Cl:3] → FC(F)(F)O/[CH:2]=[CH:1]/C1CO1.[ClH:3] (loss of hydrogen chloride): broken C1–H4, C2–Cl3; formed Cl3–H4; barrier 55.6 ± 0.8 kcal/mol, reaction energy +19.1 ± 0.8 kcal/mol

FC(F)(F)O[C@H](Cl)C[C@H:1]1[CH2:2][O:3]1 → FC(F)(F)OC(Cl)C[C:1]([CH3:2])=[O:3] (rearrangement): broken C1–H4, C2–O3; formed C2–H4; barrier 61.5 ± 2.2 kcal/mol, reaction energy -27.6 ± 0.8 kcal/mol

FC(F)(F)O[C@H](Cl)[CH2:1][C@H:2]1C[O:3]1 → FC(F)(F)OC(Cl)/[CH:1]=[CH:2]/C[OH:3] (rearrangement): broken C1–H4, C2–O3; formed O3–H4; barrier 63.4 ± 0.8 kcal/mol, reaction energy -7.7 ± 0.8 kcal/mol

FC(F)(F)O[C@H](Cl)C[C@H:1]1[CH2:2][O:3]1 → FC(F)(F)OC(Cl)C[CH2:1][CH:2]=[O:3] (rearrangement): broken C1–O3, C2–H4; formed C1–H4; barrier 65.0 ± 2.2 kcal/mol, reaction energy -21.7 ± 0.8 kcal/mol